Computed reactions, easiest found (gas phase, electronic energies; machine-learned potential)

N=CC1(C=O)CN1
* C=[NH+]/C(C=N)=C/[O-], reaction energy +2.5 ± 0.5 kcal/mol; Ea = 33.6 ± 0.5 kcal/mol  (ring opening)
* C=[NH+]/C(C=N)=C\[O-], reaction energy +3.0 ± 0.5 kcal/mol; Ea = 38.4 ± 0.5 kcal/mol  (ring opening)
* C=N/C(C=N)=C\O, reaction energy -3.3 ± 0.5 kcal/mol; Ea = 51.7 ± 0.5 kcal/mol
* N=C/C(C=O)=C\N, reaction energy -28.6 ± 0.5 kcal/mol; Ea = 55.1 ± 2.1 kcal/mol
* N=CC(=C=O)CN, reaction energy -9.7 ± 0.5 kcal/mol; Ea = 57.8 ± 2.1 kcal/mol
* N=CC(C=N)=CO, reaction energy -8.9 ± 0.5 kcal/mol; Ea = 58.9 ± 2.1 kcal/mol

C=C(/C=N\C)N(C)C#CO
* C/N=C\C1=[N+](C)[C-]=C(O)C1, reaction energy -8.2 ± 0.7 kcal/mol; Ea = 27.0 ± 0.7 kcal/mol  (ring closure (ring of 5))
* C=C1[C@H]2N(C)[C@@]2(O)[C]N1C, reaction energy -7.2 ± 0.7 kcal/mol; Ea = 30.6 ± 0.8 kcal/mol
* C=C(/C=N\C)[N+](C)=C=C[O-], reaction energy -4.0 ± 0.7 kcal/mol; Ea = 53.9 ± 0.7 kcal/mol  ([1,2] hydrogen shift)